Calculated reactions (gas phase, electronic energies; products apart; ±4 kJ/mol)

N#CC[C@@H]1C(=O)NC(=[O:1])[C@@H:2]1[CH2:3][NH2:4] → N#CCC1C(=O)NC([OH:1])=[CH:2]1.[CH2:3]=[NH:4] (fragmentation): broken C2-C3, N4-H5; formed O1-H5; ΔE 187 kJ/mol   barrier 193 kJ/mol

N#CC[C@@H]1C(=O)[NH:2]C(=[O:1])[C@@H]1CN → N#CC[C@@H]1C(=O)[N:2]=C([OH:1])[C@@H]1CN ([1,3] hydrogen shift): broken N2-H3; formed O1-H3; ΔE 55 kJ/mol   barrier 227 kJ/mol

N#CC[C@@H]1C(=[O:2])[NH:1]C(=O)[C@@H]1CN → N#CC[C@@H]1C([OH:2])=[N:1]C(=O)[C@@H]1CN ([1,3] hydrogen shift): broken N1-H3; formed O2-H3; ΔE 58 kJ/mol   barrier 232 kJ/mol

N#CC[C@@H:2]1C(=[O:1])NC(=O)[C@@H]1CN → N#CC[C:2]1=C([OH:1])NC(=O)C1CN ([1,3] hydrogen shift): broken C2-H3; formed O1-H3; ΔE 91 kJ/mol   barrier 353 kJ/mol

NC[C@H]1C(=O)NC(=O)[C@H]1[CH2:1]C#[N:2] → NC[C@H]1C(=O)NC(=O)[C@H]1[CH:1]=C=[NH:2] (rearrangement): broken C1-H3; formed N2-H3; ΔE 111 kJ/mol   barrier 397 kJ/mol